Lowest calculated barriers found (electronic energies, gas phase; products apart; closed-shell steps only; machine-learned potential, ±3 kJ/mol)

Reactions of CSCOC(C)(C)SC
  C=C(C)OCSC.CS   activation energy 257 kJ/mol, ΔE 93 kJ/mol
  C=S.COC(C)(C)SC   activation energy 288 kJ/mol, ΔE 104 kJ/mol


Reactions of NCOC=C=S
  [NH2+]=CO/C=C/[S-]   activation energy 127 kJ/mol, ΔE 63 kJ/mol
  C=N.O=CC=S   activation energy 169 kJ/mol, ΔE 21 kJ/mol


Reactions of CCCC[C@@H](F)N1C[C@H]1C
  CCC/C=C/N1CC1C.F   activation energy 267 kJ/mol, ΔE 81 kJ/mol
  CCCC/C=N/CC(C)F   activation energy 272 kJ/mol, ΔE -49 kJ/mol
  C=CCNC(F)CCCC   activation energy 282 kJ/mol, ΔE -33 kJ/mol


Reactions of CCC(OC)/C(F)=C\N
  CC/C=C(/F)C=N.CO   activation energy 188 kJ/mol, ΔE 55 kJ/mol
  C=C.CO/C=C(\F)CN   activation energy 285 kJ/mol, ΔE 133 kJ/mol
  CCC(C#CN)OC.F   activation energy 316 kJ/mol, ΔE 118 kJ/mol
  CCC(=C=CN)OC.F   activation energy 327 kJ/mol, ΔE 87 kJ/mol